Isomers by computed energy, kcal/mol (electronic energies, gas phase; best shapes found; ±0.5 kcal/mol)

isomer,energy
CP(C)(=O)CC1CCC1,0.0
C=P(C)(O)CC1CCC1,36.5
CP(C)(O)=CC1CCC1,37.3
C=P(C)(C)OC1CCC1,42.8
C[PH]1(C)CC2CCC2O1,45.2
CP12(C)CC1CCCO2,47.4
CP1(C)(O)CC12CCC2,58.8

isomer,energy
C=CC(C)CC(=O)/C=C/C,0.0
C=C1C=C(C)C(C)CCO1,2.4
C=C(/C=C/C)OC/C=C/C,17.4

isomer,energy
[NH2+]=CCCON=O,0.0
[NH2+]=CCC[N+](=O)[O-],2.9
[NH2+]=CC/C=[N+](\[O-])O,8.2
N/C=C/C[N+](=O)O,22.9

isomer,energy
CC1CBNCC1,0.0
CC1(C)CBNC1,2.5
CC(C)(C)CB=N,11.7
C=C(C)CNBC,17.0
C=C(C)CBNC,20.0
B=NCC(C)(C)C,24.5
C=NBCC(C)C,28.6
CC1(C)C=[NH+][BH2-]C1,31.1
C=BNCC(C)C,38.6

isomer,energy
CC(=N)N(N)C=O,0.0
CC(=N)N1NC1O,26.2
C=C1NC(O)N1N,29.7
C=C([NH-])[NH+](N)C=O,57.4

isomer,energy
CCB(C)OC,0.0
COBC(C)C,11.0
C=[O+][BH2-]C(C)C,59.7